Lowest calculated barriers found (gas phase, no zero-point energy; reactants and products apart; closed-shell steps only; from a machine-learned potential)

product, barrier, reaction energy (kJ/mol)

From C=CC(CC=S)=C(C)C
C=C[C@@]1(C(=C)C)C[C@@H]1S	133 ± 3	46 ± 3
C=C=C1CCSC1(C)C	264 ± 9	-18 ± 3
C=C/C(=C\C=S)C(C)C	313 ± 3	-16 ± 3  ([1,3] hydrogen shift)
From CCC1(OC)OCCCC1=O
CCC(=O)C(=O)CCCOC	314 ± 2	18 ± 2
CC/C(OC)=C(\O)CCC=O	316 ± 2	69 ± 2
C=CCC(=O)C(O)(CC)OC	345 ± 2	38 ± 2
C=CCOC(C=O)(CC)OC	348 ± 2	130 ± 2
From C=C(F)C(=O)C1(N)CCCO1
C=C(F)C(=O)C(=N)CCCO	240 ± 3	47 ± 3
C=C(F)C(=O)C1=CCCO1.N	280 ± 3	82 ± 3  (loss of ammonia)
C[C@@]1(F)C(=O)[C@]2(N)OCC[C@@H]21	292 ± 9	-7 ± 3
C[C@@]1(F)N[C@@]2(CCCO2)C1=O	302 ± 9	5 ± 3
C#CC(=O)C1(N)CCCO1.F	340 ± 3	118 ± 3  (loss of hydrogen fluoride)
C=CCC(N)(O)C(=O)C(=C)F	367 ± 3	34 ± 3
C=C(F)C(=O)C(=N)OCCC	434 ± 3	30 ± 3
From NPC(N)=O
N=C(O)PN	194 ± 1	48 ± 1  ([1,3] hydrogen shift)
N/P=C(\N)O	202 ± 2	69 ± 2  ([1,3] hydrogen shift)
N.NP=C=O	248 ± 2	130 ± 2  (loss of ammonia)
From C=CC(C)OCOC
C/C=C/C.COC=O	188 ± 1	-47 ± 1
C=CC=C.COCO	300 ± 1	62 ± 1  (loss of butadiene)
C=CC(C)=O.COC	333 ± 1	29 ± 1
C=CC(C)OC.C=O	346 ± 1	72 ± 1  (loss of formaldehyde)
From C=C=C/C=C/N.CC(C=O)NN
C=C1C=C[C@@H](N)[C@@H]([C@H](C)NN)O1	122 ± 4	-149 ± 4  ([4+2] cycloaddition)
C=C/C=C\[C@@H](N)C(=O)[C@H](C)NN	143 ± 4	-149 ± 4  (addition)
C=C=C=C[C@@H](N)OC[C@@H](C)NN	194 ± 4	27 ± 4  (addition)